Isomers by computed energy, kJ/mol (gas phase, electronic energies; best shapes found; machine-learned potential)

| isomer | energy |
|---|---|
| COC/C(O)=C/C(=O)C#N | 0 |
| COC/C(O)=C\C(=O)C#N | 5 ± 3 |
| COCC(=O)CC(=O)C#N | 8 ± 3 |
| CO/C=C1\CC(=O)C(=N)O1 | 26 ± 3 |
| CO/C=C1/CC(=O)C(=N)O1 | 30 ± 3 |
| CO[C@H]1C(=O)C[C@]1(O)C#N | 45 ± 3 |

---

| isomer | energy |
|---|---|
| O=C1C=N[C@@H](O)[C@H]1S | 0 |
| O[C@H]1C=N[C@@]2(O)S[C@@H]12 | 36 ± 2 |
| O[C@H]1C=N[C@@H](O)C1=S | 49 ± 2 |
| N=CC(O)C(=S)C=O | 68 ± 2 |

---

| isomer | energy |
|---|---|
| COC(=O)CO/N=N/O | 0 |
| COC1(O)CON1N=O | 149 ± 3 |
| COC(O)(C[O-])N=[N+]=O | 235 ± 9 |

---

| isomer | energy |
|---|---|
| CC(=N)CN(C)O | 0 |
| C=C(N)CN(C)O | 14 ± 2 |
| CN1CC(C)(N)O1 | 25 ± 2 |
| CC(=[NH2+])CN(C)[O-] | 136 ± 2 |

---

| isomer | energy |
|---|---|
| CSC(C)C(=N)CF | 0 |
| CS/C(C)=C(\N)CF | 6 ± 2 |
| CS[C@H]1C[C@]1(N)CF | 58 ± 2 |

---

| isomer | energy |
|---|---|
| C[C@H]1CC=N[C@@H]1C | 0 |
| [C-]#[N+]C(C)C(C)C | 64 ± 2 |
| C/C=N\C=C/CC | 83 ± 2 |
| C[C@H]1C[C]N[C@@H]1C | 139 ± 2 |
| C[C-]1[NH+]=CCC1C | 156 ± 2 |